Partners for C=C/C=C/C(=C)C: lowest computed barriers found (gas phase, electronic energies; relative to the pair in contact; products in contact)

- methoxide → C=CC(/C=C(\[CH2-])C)OC (barrier 0.09 ± 0.02 eV, reaction energy -0.17 ± 0.02 eV)
- cyanomethanide → C=C(C)C(/C=C\[CH2-])CC#N (barrier 0.16 ± 0.03 eV, reaction energy -0.63 ± 0.03 eV)
- methanethiolate → C=C[CH-]/C=C(/C)CSC (barrier 0.43 ± 0.03 eV, reaction energy -0.06 ± 0.03 eV)
- ammonium → C=C[CH+]C=C(C)C.N (barrier 0.51 ± 0.03 eV, reaction energy +0.27 ± 0.02 eV)
- nitronium → C=C[CH+]/C=C(\C)CON=O (barrier 0.72 ± 0.09 eV, reaction energy -1.32 ± 0.03 eV)